Isomers by computed energy, eV (electronic energies, gas phase; best shapes found; ±0.03 eV)

isomer,energy
C=C1COCC1(C)CN,0.00
C#CC(C)(CN)COC,1.38
C=C1CC1(CN)COC,1.55